Lowest calculated barriers found (gas phase, electronic energies; relative to separate molecules; products apart, ions in contact; closed-shell steps only)

product, barrier, reaction energy (kJ/mol)

Reactions of CC#CC(C)COC
CC=C=C(C)COC	306 ± 1	4 ± 1  ([1,3] shift of a group)
CO/C(C)=C1\CC1C	315 ± 2	3 ± 1
C/C=C1/CC1COC	373 ± 8	32 ± 1
C#CC.C/C=C\OC	464 ± 1	103 ± 1

* * *

Reactions of C=CC=C.O=CC1CC1
C/C=C\CC(=O)C1CC1	158 ± 2	-116 ± 2  (addition)
C=CC(C)C(=O)C1CC1	193 ± 8	-115 ± 2  (addition)
C=C=CCOCC1CC1	243 ± 2	55 ± 2  (addition)
C/C=C\C[C@H]1C[C@H]1C=O	244 ± 2	-94 ± 2  (addition)

* * *

Reactions of CC(C)c1ccco1.O=[O+][O-]
CC(C)C1=C[C@H]2OOO[C@H]2O1	10 ± 4	-204 ± 4  ([3+2] cycloaddition)

* * *

Reactions of Br.CP(C)c1ccco1
CP(C)C1(Br)C=CCO1	85 ± 3	-7 ± 3  (addition)
CP(C)[C@H]1C=C[C@H](Br)O1	104 ± 3	-7 ± 3  (addition)
CP(C)C1=CC(Br)CO1	111 ± 3	-13 ± 3  (addition)
CP(C)C1(Br)CC=CO1	117 ± 3	-7 ± 3  (addition)
CP(C)C1=CCC(Br)O1	128 ± 3	-18 ± 3  (addition)

* * *

Reactions of O=CF.c1ccoc1
F[C@H]1O[C@H]2C=C[C@@H]1O2	127 ± 2	53 ± 2  ([4+2] cycloaddition)
F[C@H]1O[C@@H]2C=C[C@H]1O2	130 ± 2	53 ± 2  ([4+2] cycloaddition)
O=C(F)C1C=CCO1	190 ± 2	-27 ± 2  (addition)
O=C[C@H]1OC=C[C@H]1F	204 ± 3	33 ± 2
O=C[C@H]1C=C[C@@H](F)O1	207 ± 3	9 ± 2
O=C[C@H]1C=CO[C@H]1F	211 ± 2	11 ± 2
F[C@H]1O[C@H]2OC=C[C@H]21	226 ± 3	49 ± 2  ([2+2] cycloaddition)
F.O=Cc1ccco1	243 ± 2	-7 ± 2

* * *

Reactions of C=CN(C)C.NC(=O)C=O
CC(OC(=N)C=O)N(C)C	94 ± 3	-6 ± 3  (addition)
CN(C)CCC(=O)C(N)=O	109 ± 3	-114 ± 3  (addition)
CC(NC(=O)C=O)N(C)C	114 ± 3	-82 ± 3  (addition)
CN(C)CCOC(=N)C=O	261 ± 3	24 ± 3  (addition)

* * *

Reactions of Br.NC(=O)c1ccco1
NC(=O)[C@H]1OC=C[C@@H]1Br	112 ± 3	-7 ± 3  (addition)
NC(=O)C1=CCC(Br)O1	153 ± 3	-13 ± 3  (addition)
[Br-].[NH2+]=C(O)c1ccco1	188 ± 3	-23 ± 3

* * *

Reactions of CCO[C@H](N)[C@@H]1[C@@H](F)[C@@H]1Cl
CCO.N=C[C@@H]1[C@@H](F)[C@@H]1Cl	241 ± 3	72 ± 3  (loss of ethanol)

* * *

Reactions of OSC1(S)CCO1
OCCC(=S)SO	137 ± 2	-91 ± 2
OS.S=C1CCO1	157 ± 2	54 ± 2
O=S=C(S)CCO	160 ± 2	-72 ± 2
C=C.O=C(S)SO	237 ± 2	-7 ± 2  (retro-[2+2] cycloaddition)
O=C(CCS)SO	304 ± 2	-121 ± 2

* * *

Reactions of N#CCP.[SiH3]CC1CN1
PC/C=N/[SiH2]CC1CN1	207 ± 3	-89 ± 3  (addition)
N=C(CP)N1CC1C[SiH3]	216 ± 3	-41 ± 3  (addition)
N#CCPNCCC[SiH3]	271 ± 9	-176 ± 3

* * *

Reactions of C=[N+]=[N-].FC(F)(F)c1ccc(-c2ccco2)cc1
FC(F)(F)C1=CC=C(c2ccco2)[C@H]2CN=N[C@@H]12	100 ± 5	-22 ± 5  ([3+2] cycloaddition)

* * *

Reactions of C/C(N=O)=N/S.S=C1NC1Br
CC(/N=[SH]/SC1=NC1Br)=N\O	42 ± 9	-53 ± 9  (addition)
C/C(N=[SH+])=N\O.[S-]C1=NC1Br	119 ± 9	65 ± 9  (hydrogen transfer between molecules)